Computed reactions and their energies (gas phase, electronic energies; products apart; closed-shell steps only; machine-learned potential)

CO[C]CC1CO1

| product | reaction energy (kcal/mol) | kind |
|---|---|---|
| C1O[C@H]1C[C@H]1CO1 | -45.6 ± 0.3 |  |
| C1O[C@@H]1C[C@H]1CO1 | -45.8 ± 0.3 |  |
| CO[C]/C=C/CO | -17.7 ± 0.3 |  |
| CO[C]CCC=O | -23.2 ± 0.3 |  |
| CO[C]CC(C)=O | -29.2 ± 0.3 |  |


CO[C]COC

| product | reaction energy (kcal/mol) | kind |
|---|---|---|
| COCC1CO1 | -39.4 ± 0.2 |  |
| COC1(C)CO1 | -49.1 ± 0.2 |  |
| C#COC.CO | -4.9 ± 0.2 | loss of methanol |
| C=COC.C=O | -35.3 ± 0.2 | loss of formaldehyde |


CO[C]CP(C)C

| product | reaction energy (kcal/mol) | kind |
|---|---|---|
| C#CP(C)C.CO | -12.0 ± 0.5 | loss of methanol |